Computed activation energies (gas phase, no zero-point energy; relative to separate molecules; closed-shell steps only; machine-learned potential)

COCOC(F)(Cl)OCP
→ COCCl.O=C(F)OCP: activation energy 35.7 ± 0.7 kcal/mol
→ C=P.COCOC(O)(F)Cl: activation energy 58.3 ± 0.7 kcal/mol
→ C=[PH2]F.COCOC(=O)Cl: activation energy 65.1 ± 0.7 kcal/mol
→ C=O.COC(F)(Cl)OCP: activation energy 88.9 ± 0.7 kcal/mol  (loss of formaldehyde)
BO[C@@]1(O)[C@H](C)[C@H]1C#N
→ C[C@@H]1[C@H]2C=NBO[C@@]12O: activation energy 45.9 ± 0.6 kcal/mol
→ BOC(=O)C(C)CC#N: activation energy 46.9 ± 2.1 kcal/mol
→ BOC(=O)C(C)C=C=N: activation energy 49.5 ± 2.1 kcal/mol
→ BO.C[C@H]1C(=O)[C@@H]1C#N: activation energy 53.5 ± 0.7 kcal/mol
→ BOC(O)(C=C)C=C=N: activation energy 70.8 ± 0.7 kcal/mol
CC(C)=C=S.CO[C@H]1[C@@H]2N[C@@H]21
→ CO[C@@H]1C=N[C@H]1C(S)=C(C)C: activation energy 11.3 ± 0.8 kcal/mol
C=CC(C)(S)CCOC
→ COCC[C@@]1(C)S[C@@H]1C: activation energy 53.3 ± 0.6 kcal/mol
→ C=C/C(C)=C/COC.S: activation energy 60.0 ± 2.1 kcal/mol  (loss of hydrogen sulfide)
→ C/C=C(/C)S.C=COC: activation energy 60.6 ± 0.6 kcal/mol
→ C=CC(C)=S.CCOC: activation energy 76.8 ± 0.7 kcal/mol
→ C=C.COCCC(C)=S: activation energy 95.2 ± 2.1 kcal/mol  (loss of ethylene)
CC1CN(C)CN(O)C1
→ CC1CN=CN(C)C1.O: activation energy 65.5 ± 0.6 kcal/mol  (loss of water)
→ C[C@@H]1CN[C@@H](O)N(C)C1: activation energy 65.9 ± 0.6 kcal/mol
→ C[C-]1CN(O)C[NH+](C)C1: activation energy 82.5 ± 0.6 kcal/mol  (hydrogen shift)
→ CC1CN(C)CN1CO: activation energy 86.2 ± 0.7 kcal/mol
→ CC(C)CN(C)CN=O: activation energy 110.1 ± 0.6 kcal/mol
CC1=C(C=O)[C@@H]2CO[C@H]12
→ CC1=COCC=C1C=O: activation energy 37.5 ± 2.0 kcal/mol  (ring opening)
→ C=C/C(C=O)=C(/C)C=O: activation energy 48.2 ± 0.4 kcal/mol
→ CC1=C[C@@H](C=O)[C@@H]1C=O: activation energy 54.2 ± 0.5 kcal/mol
→ C=O.CC1=CC=C1C=O: activation energy 55.4 ± 0.6 kcal/mol  (retro-[4+2] cycloaddition)
→ CC1=CC(CO)C1=C=O: activation energy 68.4 ± 2.2 kcal/mol
→ CC1=CC(CO)=C1C=O: activation energy 115.0 ± 0.4 kcal/mol
C=CC(C)(N)CC
→ C=CC(=C)CC.N: activation energy 73.7 ± 0.5 kcal/mol  (loss of ammonia)
→ C=C/C(C)=C/C.N: activation energy 76.1 ± 0.5 kcal/mol  (loss of ammonia)
→ CC[C@@]1(C)N[C@@H]1C: activation energy 77.5 ± 0.5 kcal/mol
→ C=C.CCC(C)=N: activation energy 99.9 ± 0.5 kcal/mol  (loss of ethylene)
→ C=CC(C)=N.CC: activation energy 100.5 ± 0.5 kcal/mol  (loss of ethane)
→ CC1(N)CCCC1: activation energy 107.6 ± 0.5 kcal/mol
CS[SiH2][C@@H]1C[C@H](Cl)CO1
→ CS[SiH2]C1C=CCO1.Cl: activation energy 60.6 ± 0.6 kcal/mol  (loss of hydrogen chloride)
→ CS[SiH2]C1CC=CO1.Cl: activation energy 63.1 ± 0.6 kcal/mol  (loss of hydrogen chloride)
→ CS[C@@H]1CO[C@H]([SiH2]Cl)C1: activation energy 75.5 ± 0.7 kcal/mol
→ CS[SiH2]/C=C/C(Cl)CO: activation energy 83.2 ± 0.6 kcal/mol
→ CS[SiH2]/C=C\C(Cl)CO: activation energy 83.2 ± 0.6 kcal/mol
C=CC(CC)(NC)PC
→ C/C=C(\CC)PC.C=N: activation energy 56.1 ± 0.7 kcal/mol
→ CC[C@@]1(NC)[C@@H](C)P1C: activation energy 57.4 ± 2.1 kcal/mol
→ C=C/C(=C/C)PC.CN: activation energy 72.3 ± 0.6 kcal/mol  (loss of methylamine)
→ C=C.CC/C(NC)=P\C: activation energy 83.3 ± 0.8 kcal/mol  (loss of ethylene)
→ C=C.CC/C(=N/C)PC: activation energy 105.5 ± 0.7 kcal/mol  (loss of ethylene)
CS/C(N)=N\N.CSC(N)C#N
→ CSC(=N)N(N)C(=N)C(N)SC: activation energy 31.7 ± 0.8 kcal/mol  (addition)
→ CS/C(N)=N\NC(=N)C(N)SC: activation energy 51.9 ± 0.8 kcal/mol  (addition)
C=C1NC(=C)N(C)OC1=O
→ C=C1NC2(CN2C)OC1=O: activation energy 40.6 ± 0.8 kcal/mol
→ C=NC(=C)NC(=C)C(=O)O: activation energy 45.6 ± 0.7 kcal/mol
→ C=C1N/C(=N\C)COC1=O: activation energy 46.5 ± 0.7 kcal/mol  ([3,3] sigmatropic shift)
→ C=C1N/C(=N/C)COC1=O: activation energy 46.8 ± 0.7 kcal/mol  ([3,3] sigmatropic shift)
→ C=C1N=C(C)N(C)OC1=O: activation energy 54.5 ± 0.7 kcal/mol  ([1,3] hydrogen shift)
→ C=C1[N-]C(=C)[NH+](C)OC1=O: activation energy 63.4 ± 0.7 kcal/mol  (hydrogen shift)
→ CN1OC(=O)[C@@]23CC[C@]12N3: activation energy 91.7 ± 2.2 kcal/mol
CC1=C=NC(=O)[C]N1
→ CC#CN=C=O.[C-]#[NH+]: activation energy 11.6 ± 0.6 kcal/mol  (retro-[4+2] cycloaddition)
→ CC1=C=NC(=O)C=N1: activation energy 32.8 ± 0.6 kcal/mol  ([1,2] hydrogen shift)